[1,4] hydrogen shift: 12 computed examples (gas phase, electronic energies; closed-shell steps only)

(reaction energy; kJ/mol)
NN/C=C(/N)O → N[NH2+]/C=C(/N)[O-]: 50 ± 2
CNN/C=C\N → C/N=[NH+]/[CH-]CN: 63 ± 2
CCC1=CC/1=[NH+]/[BH-](CO)CCCl → CCC1C=C1NB(CO)CCCl: -90 ± 4
O=C[SiH2]C1COC=C=N1 → O=C[SiH2]C1=N[C]COC1: 35 ± 3
CC(C)C(N)=C=S → CC(C)C(=N)[C]S: 145 ± 2
C=C(/C=C/C)N(C)C(C)OC → C=[N+]([C-](C)/C=C/C)C(C)OC: 121 ± 3
CCC(O)/C(C)=C/SN → CC[C@H](O)[C@@H](C)C=S=N: 84 ± 3
CNC=C=C(C)F → C=[NH+][CH-]/C=C(/C)F: 31 ± 2
NC1=C2OCCP2CC1 → NC1CCP2=CCOC=21: 240 ± 9
C=C([O-])SC → [CH2-]SC(C)=O: 88 ± 1
C=C=C1C=C([S-])C1=[NH2+] → C#CC1=C(N)C(=S)C1: -66 ± 2
CN(N)C1=CC(=N)C1=S → C[N+](=N)C1=C([S-])C(=N)C1: 20 ± 3